Loss of ethylene, calculated (electronic energies, gas phase; products apart; closed-shell steps only; from a machine-learned potential)

(barrier, reaction energy; kJ/mol)
CBS/C=N\CC>>C=C.CBSC=N  299 ± 2  95 ± 2
CC=C=NC(Br)CC>>C/C=C\N=C/Br.C=C  223 ± 2  73 ± 2
CCS/C=C(/C)OC>>C=C.COC(C)C=S  218 ± 2  113 ± 2
C=CC#CC(C)(C#N)CC>>C=C.C=CC#CC(C)=C=N  284 ± 3  204 ± 3
C=CC(C)(C=C)NN>>C=C.C=C/C(C)=N/N  327 ± 9  26 ± 2
C#CO/C(=C\S)OCC>>C#COC(=O)CS.C=C  153 ± 3  -20 ± 3